Computed reactions, easiest found (gas phase, no zero-point energy; closed-shell steps only; machine-learned potential, ±2 kJ/mol)

product, barrier, reaction energy (kJ/mol)

Reactions of C=C1CC(C[SiH3])CO1
C=CCC1CO[SiH2]C1	259	-126
C=C1CC(C)C[SiH2]O1	320	-171
C#CCC(CO)C[SiH3]	360	114
C=CCC(C=O)C[SiH3]	369	22
C=C=CC(CO)C[SiH3]	376	112